Calculated start, saddle point and product (electronic energies, gas phase; ±0.6 kcal/mol)

CCC(C)/C=C/N(C)C=C=O → C#CO[C@@H](/C=N/C)[C@@H](C)CC ([3,3] sigmatropic shift)

Start (Å)
C 0.71 2.26 -2.83
C -0.12 1.37 -1.92
C 0.71 0.52 -0.95
C 1.66 -0.42 -1.69
C -0.19 -0.26 -0.04
C -0.30 0.00 1.27
N -1.16 -0.58 2.20
C -0.72 -0.55 3.59
C -1.89 -1.74 1.83
C -1.26 -2.80 1.35
O -0.70 -3.70 0.88
H 1.30 1.68 -3.54
H 0.08 2.93 -3.41
H 1.40 2.87 -2.25
H -0.74 0.70 -2.52
H -0.80 1.98 -1.33
H 1.31 1.20 -0.33
H 2.37 0.13 -2.31
H 2.23 -1.03 -0.98
H 1.10 -1.10 -2.33
H -0.79 -1.04 -0.49
H 0.31 0.79 1.71
H -0.34 0.44 3.82
H -1.57 -0.75 4.23
H 0.06 -1.29 3.79
H -2.96 -1.79 1.95

Saddle point (Å), 53.2 kcal/mol above the start
C 1.11 1.83 -2.74
C 0.12 1.07 -1.88
C 0.76 0.03 -0.95
C 1.40 -1.11 -1.73
C -0.31 -0.44 0.02
C -0.33 0.21 1.33
N -1.36 -0.01 2.10
C -1.17 0.32 3.52
C -1.87 -1.87 1.92
C -1.01 -2.39 1.14
O -0.06 -1.91 0.39
H 1.66 1.16 -3.41
H 0.60 2.57 -3.36
H 1.84 2.36 -2.13
H -0.61 0.56 -2.51
H -0.45 1.79 -1.28
H 1.54 0.53 -0.36
H 2.15 -0.72 -2.41
H 1.88 -1.82 -1.06
H 0.65 -1.65 -2.31
H -1.31 -0.47 -0.43
H 0.61 0.58 1.74
H -0.89 1.36 3.62
H -2.10 0.15 4.05
H -0.40 -0.31 3.96
H -2.76 -2.03 2.48

Product (Å), 24.4 kcal/mol from the start
C 1.46 1.81 -2.16
C 0.33 1.09 -1.42
C 0.75 -0.27 -0.86
C 1.00 -1.28 -1.97
C -0.31 -0.77 0.11
C -0.44 0.07 1.33
N -1.44 0.83 1.52
C -1.46 1.62 2.73
C -1.53 -3.29 2.01
C -0.75 -2.71 1.29
O 0.11 -2.11 0.52
H 1.81 1.25 -3.02
H 1.13 2.78 -2.52
H 2.31 1.97 -1.49
H -0.51 0.94 -2.10
H -0.03 1.73 -0.62
H 1.68 -0.14 -0.29
H 1.76 -0.92 -2.66
H 1.32 -2.24 -1.57
H 0.08 -1.45 -2.54
H -1.28 -0.85 -0.39
H 0.39 -0.00 2.05
H -1.50 2.68 2.46
H -2.36 1.39 3.29
H -0.59 1.45 3.37
H -2.21 -3.81 2.63

Changing bonds at start, saddle and product (Å; atoms numbered as listed): N7-C9 1.42, 1.94, 4.14; C5-O11 3.60, 1.53, 1.46


S=C1OC2C=CN=C12 → O=C1SC12C=CC=N2 ([3,5] sigmatropic shift)

Start (Å)
S -3.10 0.35 -1.45
C -1.65 0.41 -0.77
O -1.28 0.96 0.43
C 0.20 0.81 0.18
C 1.06 -0.15 0.92
C 1.14 -1.26 0.16
N 0.19 -1.28 -0.90
C -0.26 -0.08 -0.95
H 0.61 1.79 0.02
H 1.69 0.09 1.76
H 1.76 -2.13 0.31

Saddle point (Å), 12.6 kcal/mol above the start
S -3.00 0.37 -1.77
C -1.74 0.40 -0.75
O -1.68 0.86 0.47
C 0.40 0.79 0.22
C 1.30 -0.08 0.82
C 1.14 -1.29 0.15
N 0.07 -1.32 -0.72
C -0.36 -0.09 -0.75
H 0.40 1.87 0.24
H 2.07 0.17 1.53
H 1.76 -2.17 0.25

Product (Å), -32.9 kcal/mol from the start
S -1.87 0.51 -1.63
C -2.01 0.33 0.09
O -2.75 0.42 1.02
C 0.53 0.87 -0.02
C 1.56 0.04 0.20
C 1.04 -1.32 0.02
N -0.21 -1.36 -0.29
C -0.62 0.01 -0.31
H 0.50 1.95 0.02
H 2.58 0.29 0.46
H 1.61 -2.23 0.13

Bond lengths, start to saddle to product (Å; atoms in order): O3-C4 1.50, 2.09, 3.47; S1-C8 2.91, 2.87, 1.88


CC(C)(C)/N=N/CO → CC(C)(C)N/N=C/O ([1,3] hydrogen shift)

Start (Å)
C -1.31 1.07 -1.12
C -0.74 0.43 0.15
C -1.39 -0.92 0.41
C -0.92 1.37 1.33
N 0.72 0.36 -0.07
N 1.20 -0.78 -0.01
C 2.66 -0.77 -0.25
O 3.14 -2.07 -0.36
H -0.81 2.01 -1.32
H -1.17 0.41 -1.97
H -2.37 1.25 -0.99
H -1.23 -1.61 -0.41
H -0.99 -1.38 1.31
H -2.46 -0.77 0.55
H -0.42 2.32 1.15
H -0.52 0.92 2.24
H -1.99 1.56 1.49
H 3.14 -0.32 0.62
H 2.86 -0.16 -1.13
H 2.68 -2.50 -1.07

Saddle point (Å), 60.9 kcal/mol above the start
C -1.28 1.14 -1.21
C -0.73 0.29 -0.07
C -1.59 -0.94 0.16
C -0.60 1.11 1.21
N 0.63 -0.14 -0.49
N 1.18 -1.10 0.20
C 2.50 -0.70 0.17
O 3.49 -1.66 0.16
H -0.63 1.99 -1.41
H -1.36 0.55 -2.12
H -2.27 1.52 -0.95
H -1.62 -1.56 -0.73
H -1.21 -1.54 0.99
H -2.61 -0.62 0.40
H 0.04 1.98 1.04
H -0.17 0.51 2.00
H -1.58 1.47 1.52
H 2.70 0.04 0.93
H 1.87 0.34 -0.68
H 3.31 -2.27 -0.57

Product (Å), -7.5 kcal/mol from the start
C -1.25 1.31 -1.13
C -0.67 0.28 -0.18
C -1.47 -1.01 -0.25
C -0.67 0.83 1.25
N 0.69 0.01 -0.66
N 1.38 -0.88 0.17
C 2.64 -0.76 0.22
O 3.40 -1.62 0.93
H -0.67 2.24 -1.11
H -1.26 0.93 -2.15
H -2.27 1.56 -0.84
H -1.46 -1.40 -1.27
H -1.04 -1.76 0.41
H -2.50 -0.83 0.05
H -0.09 1.75 1.31
H -0.23 0.10 1.94
H -1.69 1.04 1.58
H 3.23 -0.01 -0.29
H 1.20 0.90 -0.73
H 2.80 -2.27 1.31

Changing bonds at start, saddle and product (Å; atoms numbered as listed): C7-H19 1.09, 1.49, 2.40; N5-H19 2.44, 1.34, 1.02